Calculated relative energies of isomers, kJ/mol (electronic energies, gas phase; best shapes found; from a machine-learned potential)

| isomer | energy |
|---|---|
| CC1=CC(Cl)C(=S)O1 | 0 |
| CC(=O)/C=C/C(=S)Cl | 18 ± 2 |
| CC(=O)/C=C\C(=S)Cl | 44 ± 2 |
| CC1=CC(C(=S)Cl)O1 | 137 ± 2 |
| C=C1O[C@H]2[C@@H]1[C@]2(S)Cl | 215 ± 2 |

---

| isomer | energy |
|---|---|
| C[C@H]1CCC[C@@H](Br)C1 | 0 |
| C[C@H]1CC[C@](C)(Br)C1 | 15 ± 2 |
| C=C[C@H](C)C[C@@H](C)Br | 94 ± 2 |
| C=CC(C)CCCBr | 106 ± 2 |

---

| isomer | energy |
|---|---|
| CC#C/C(C=O)=C/C | 0 |
| C=CC(=C=CC)C=O | 2 ± 1 |
| C=C/C(C#CC)=C\O | 26 ± 1 |
| C=CC(C#CC)C=O | 29 ± 1 |
| C=C=C1/C(=C/C)C1O | 171 ± 1 |
| CC1=C=C2[C@H](C)[C@H]2O1 | 275 ± 1 |

---

| isomer | energy |
|---|---|
| C/N=C/NCCCl | 0 |
| CN/C=N/CCCl | 1 ± 2 |
| CN(C=N)CCCl | 4 ± 2 |

---

| isomer | energy |
|---|---|
| C[C@]12S[C@@]1(C=N)OC[C@H]2F | 0 |
| C=C(/C(S)=C\N)C(F)C=O | 32 ± 3 |
| C/C(=C(\S)C=N)C(F)C=O | 36 ± 3 |
| C=C1[C@H](F)CO[C@@]1(S)C=N | 44 ± 3 |
| C=CC(F)COC(=S)C=N | 48 ± 3 |
| C=C(C(=S)C=N)C(F)CO | 66 ± 3 |

---

| isomer | energy |
|---|---|
| C=C(/C=C(/C)N)SC | 0 |
| CSC1(C(C)=N)CC1 | 28 ± 2 |
| C=C(N)C1(SC)CC1 | 42 ± 2 |
| CS[C@]12C[C@H]1[C@]2(C)N | 126 ± 2 |
| CS[C]C/C=C(\C)N | 205 ± 2 |